[R]COC(=O)OC with hydroxylamine: calculated barriers for 8 substituents R (gas phase, no zero-point energy; reactants and products apart; closed-shell steps only; lowest routes found; machine-learned potential, ±0.7 kcal/mol)

R = chloro: COC(=O)OCCl.NO → COC(=O)ON.OCCl

barrier, reaction energy (kcal/mol)
methylthio: 46.3, 0.4
bromo: 46.4, -0.8
oxiranyl: 46.9, 0.7
difluoromethyl: 47.8, 0.6
amino: 48.3, 4.6
methoxycarbonyl: 48.4, -0.3
chloro: 50.1, -0.8
hydroxymethyl: 52.9, 2.6